Easiest reactions found, calculated (gas phase, no zero-point energy; products apart; closed-shell steps only)

C=C[C@@H](C)[C@](C)(CC)N=C

| product | barrier (kJ/mol) | reaction energy (kJ/mol) |
|---|---|---|
| C/C=C/C.C=N/C(C)=C/C | 234 ± 3 | +73 ± 3 |
| CCC1(C)NCCC=C1C | 245 ± 3 | -88 ± 3 |
| C#N.C=C[C@@H](C)[C@H](C)CC | 309 ± 9 | +11 ± 3 |


CCC1CC12C=C[C+](F)C=C2

| product | barrier (kJ/mol) | reaction energy (kJ/mol) |
|---|---|---|
| C[CH+]CCc1ccc(F)cc1 | 80 ± 3 | +58 ± 3 |
| CCC[CH+]c1ccc(F)cc1 | 145 ± 3 | -24 ± 3 |
| FC1=CC[C+]2C[C@@H]3CC[C@H]1[C@H]23 | 313 ± 3 | +137 ± 3 |